Lowest calculated barriers found (gas phase, electronic energies; reactants and products apart; machine-learned potential)

C[C@@H]1[C@H]2S[C@@]12C
  C/C=C(/C)C=S   ΔE = -1.08 ± 0.02 eV; activation energy 1.39 ± 0.02 eV


CCC1CC(N)=C(C)C=N1
  CCC1=NC=C(C)C(N)C1   ΔE = +0.20 ± 0.03 eV; activation energy 2.00 ± 0.03 eV
  CCC1C=C([NH3+])C(C)=C[N-]1   ΔE = +2.68 ± 0.03 eV; activation energy 3.50 ± 0.03 eV


Nc1ccccc1.Oc1ccco1
  N=C1C=CC=C[C@@H]1[C@]1(O)CC=CO1   ΔE = +0.54 ± 0.04 eV; activation energy 1.85 ± 0.04 eV
  N=C1C=CC=C[C@@H]1[C@H]1CC=C(O)O1   ΔE = +0.63 ± 0.04 eV; activation energy 2.03 ± 0.04 eV
  N=C1C=CC=C[C@@H]1[C@@H]1C=CO[C@H]1O   ΔE = +0.69 ± 0.04 eV; activation energy 2.25 ± 0.04 eV


N=C=C=C=S.SC1C=CCC1
  N#CC(=C=S)[C@@H]1CCC[C@@H]1S   ΔE = -1.68 ± 0.03 eV; activation energy 1.07 ± 0.03 eV
  N#CC(=C=S)[C@@H]1CC[C@H](S)C1   ΔE = -1.67 ± 0.04 eV; activation energy 1.08 ± 0.03 eV
  N#CC(=C=S)[C@@H]1CCC[C@H]1S   ΔE = -1.74 ± 0.03 eV; activation energy 1.24 ± 0.03 eV
  N=C(C=C=S)[C@@H]1C=CC[C@H]1S   ΔE = -1.21 ± 0.03 eV; activation energy 1.37 ± 0.03 eV
  N=C1C#CS[C@@H]2CC[C@H](S)[C@H]12   ΔE = +0.25 ± 0.03 eV; activation energy 1.42 ± 0.03 eV
  N=C=C=C(S)C1C=C(S)CC1   ΔE = -0.40 ± 0.03 eV; activation energy 1.54 ± 0.03 eV
  NC(=C=C=S)C1C=C(S)CC1   ΔE = -1.16 ± 0.03 eV; activation energy 1.56 ± 0.03 eV
  S=C=C=CN[C@@H]1C=CC[C@H]1S   ΔE = -0.67 ± 0.03 eV; activation energy 2.04 ± 0.03 eV


CS(=O)(=O)C=O.S
  CS(=O)O.O=CS   ΔE = -0.27 ± 0.02 eV; activation energy 0.88 ± 0.02 eV
  CS(=O)(=O)C(O)S   ΔE = -0.80 ± 0.02 eV; activation energy 1.39 ± 0.02 eV


C=CO.c1coc(C2CC2)c1
  O[C@@H]1C[C@@H]2C=C[C@@]1(C1CC1)O2   ΔE = -0.43 ± 0.02 eV; activation energy 1.23 ± 0.02 eV
  O=CCC1(C2CC2)CC=CO1   ΔE = -0.65 ± 0.02 eV; activation energy 1.46 ± 0.02 eV
  O=CCC1CC=C(C2CC2)O1   ΔE = -0.68 ± 0.02 eV; activation energy 1.52 ± 0.02 eV
  O=CCC1C=C(C2CC2)OC1   ΔE = -0.56 ± 0.02 eV; activation energy 1.53 ± 0.02 eV
  O=CC[C@@H]1C=CO[C@H]1C1CC1   ΔE = -0.50 ± 0.02 eV; activation energy 1.77 ± 0.02 eV
  C=C(O)[C@@H]1C=C[C@@H](C2CC2)O1   ΔE = -0.28 ± 0.02 eV; activation energy 2.34 ± 0.02 eV
  C=C(O)C1(C2CC2)C=CCO1   ΔE = -0.25 ± 0.02 eV; activation energy 2.49 ± 0.02 eV